Lowest calculated barriers found (electronic energies, gas phase; products apart; from a machine-learned potential, ±0.7 kcal/mol)

# CCC(C)(S)NN
* CCC(C)([S-])[NH2+]N, Ea = 33 kcal/mol, reaction energy 17 kcal/mol  ([1,3] hydrogen shift)
* C.CCC(=S)NN, Ea = 72 kcal/mol, reaction energy -1 kcal/mol  (loss of methane)
* CC.CC(=S)NN, Ea = 77 kcal/mol, reaction energy 2 kcal/mol  (loss of ethane)


# CCC[C@@](S)(Cl)[C@H](C)NC
* CC/C=C(\S)C(C)NC.Cl, Ea = 39 kcal/mol, reaction energy 16 kcal/mol  (loss of hydrogen chloride)
* CCCC(=S)C(C)NC.Cl, Ea = 39 kcal/mol, reaction energy 14 kcal/mol  (loss of hydrogen chloride)
* C=CC(S)(Cl)CCC.CN, Ea = 71 kcal/mol, reaction energy 24 kcal/mol  (loss of methylamine)
* CCCC(=S)Cl.CCNC, Ea = 74 kcal/mol, reaction energy 21 kcal/mol
* CCC.CNC(C)C(=S)Cl, Ea = 83 kcal/mol, reaction energy 18 kcal/mol
* C.C=C.CNC(C)C(=S)Cl, Ea = 93 kcal/mol, reaction energy 41 kcal/mol
* C/C=N/C.CCCC(S)Cl, Ea = 102 kcal/mol, reaction energy 19 kcal/mol


# C=C/C(C=S)=C(/N)C(C)F
* C=C/C(=C/S)C(=N)C(C)F, Ea = 11 kcal/mol, reaction energy 10 kcal/mol  ([1,5] hydrogen shift)
* C/C=C(C=S)\C(N)=C(/C)F, Ea = 46 kcal/mol, reaction energy 8 kcal/mol  ([1,5] hydrogen shift)